Calculated reaction energies (gas phase, no zero-point energy; products apart; ±0.6 kcal/mol)

**CC1(CO)C(=O)C=C1Cl**
* C/C(CO)=C(\Cl)C=C=O, ΔE = 1 kcal/mol
* C=O.CC1=C(Cl)CC1=O, ΔE = 18 kcal/mol
* C[C@@]12CO[C@@H](C1=O)[C@H]2Cl, ΔE = 7 kcal/mol